Calculated reactions, lowest barriers found (electronic energies, gas phase; reactants and products apart; closed-shell steps only; ±0.8 kcal/mol)

reaction, barrier, reaction energy (kcal/mol)
CC(C)C(C)(CF)C(=S)CO -> CC(C)[C@](C)(CF)[C@@]1(S)CO1 | 50.7 | 18.2
CC(C)C(C)(CF)C(=S)CO -> CC(C)=C(C)CF.OCC=S | 54.1 | 24.3
CC(C)C(C)(CF)C(=S)CO -> C=O.CC(C)C(C)(C=S)CF | 98.1 | 22.2
N#CC1=C(F)O[C@H]2CC[C@@H]1O2 -> N#C/C(=C/CCC=O)C(=O)F | 18.6 | -3.6
N#CC1=C(F)O[C@H]2CC[C@@H]1O2 -> N#C[C@H](C(=O)F)[C@@H]1CC=CO1 | 48.0 | -1.5
N#CC1=C(F)O[C@H]2CC[C@@H]1O2 -> N#CC1=C(F)O[C]CCC1O | 86.8 | 72.8
N#CC1=C(F)O[C@H]2CC[C@@H]1O2 -> N=C=C=C(F)OC1CC=CO1 | 97.5 | 57.0
C[C@H](Cl)[C@@H](O)F.Cl/C=C/CBr -> C[C@H](Cl)[C@H](F)O[C@@H](Cl)CCBr | 57.1 | -19.3
C[C@H](Cl)[C@@H](O)F.Cl/C=C/CBr -> C[C@@](Cl)([C@@H](CCl)CBr)[C@@H](O)F | 87.1 | -20.1
CB[C@H]1[C@@H](N)[C@@]1(C)N -> C/B=C/C(C)(N)CN | 28.2 | 11.0
CB[C@H]1[C@@H](N)[C@@]1(C)N -> C=C(N)C(N)CBC | 39.5 | -7.3
CB[C@H]1[C@@H](N)[C@@]1(C)N -> CB/C=C(\N)C(C)N | 46.0 | -20.2